Easiest reactions found, calculated (electronic energies, gas phase; products apart; closed-shell steps only; from a machine-learned potential)

reaction, reaction energy, barrier (kJ/mol)
C=CC(SC#N)c1ccc(F)cc1 -> C=C/C=C1\C=CC(F)=CC1N=C=S | 94 ± 4 | 162 ± 4
C=CC(SC#N)c1ccc(F)cc1 -> C=C=Cc1ccc(F)cc1.N=C=S | 101 ± 4 | 209 ± 4
C=CC(SC#N)c1ccc(F)cc1 -> C=C[C@@H]1SC2=N[C@@H]3C=C1[C@H]2C=C3F | 314 ± 4 | 340 ± 4
C=CC(SC#N)c1ccc(F)cc1 -> C=C/C(SC#N)=C1/C=CC(F)=CC1 | 110 ± 4 | 375 ± 4
CCCCC(CN)ON -> CCCCC(=O)CN.N | -155 ± 3 | 251 ± 9
CCCCC(CN)ON -> CCCC[C-](C[NH3+])ON | 274 ± 3 | 295 ± 3
CCCCC(CN)ON -> CCCC/C=C/N.NO | 57 ± 3 | 305 ± 3